Calculated reactions, lowest barriers found (gas phase, electronic energies; relative to separate molecules)

Start: CC#CC1=CC1.c1c[nH]cn1
- CC1=C(C2=CC2)[C@@H]2N=C[C@H]1N2: Ea = 31.4 ± 0.8 kcal/mol   reaction energy -9.2 ± 0.8 kcal/mol
- CC1=C=C2C[C@@H]2[C@@H]2N=CN[C@H]12: Ea = 36.5 ± 0.8 kcal/mol   reaction energy -6.4 ± 0.8 kcal/mol
- CC#CC1(C2CN=CN2)C=C1: Ea = 38.9 ± 0.8 kcal/mol   reaction energy -1.9 ± 0.8 kcal/mol
- CC(=C=C1CC1)c1c[nH]cn1: Ea = 54.5 ± 0.8 kcal/mol   reaction energy -40.9 ± 0.8 kcal/mol
- C=C=C(C1=CC1)N1C=CNC1: Ea = 57.3 ± 0.8 kcal/mol   reaction energy 18.2 ± 0.8 kcal/mol

Start: CP(C)C1=CC1.c1c[nH]cn1
- CP(C)[C@@]12C[C@@H]1[C@H]1N=C[C@@H]2N1: Ea = 17.3 ± 0.8 kcal/mol   reaction energy -24.7 ± 0.8 kcal/mol
- CP(C)C1(C2C=NC=N2)CC1: Ea = 37.9 ± 0.8 kcal/mol   reaction energy -29.9 ± 0.8 kcal/mol
- CP(C)C1=C[C@@H]1[C@H]1N=CCN1: Ea = 66.2 ± 0.8 kcal/mol   reaction energy 0.6 ± 0.8 kcal/mol

Start: C1=C(C2CO2)C1.c1c[nH]cn1
- C1=NC=N[C@@H]1C1([C@@H]2CO2)CC1: Ea = 36.6 ± 0.8 kcal/mol   reaction energy -35.0 ± 0.8 kcal/mol
- C1=N[C@@H]([C@@H]2C=C2[C@H]2CO2)CN1: Ea = 37.4 ± 0.8 kcal/mol   reaction energy -5.6 ± 0.8 kcal/mol
- C1=NC=N[C@@H]1C1([C@H]2CO2)CC1: Ea = 39.9 ± 0.8 kcal/mol   reaction energy -34.8 ± 0.8 kcal/mol
- c1cn([C@@H]2C[C@H]2[C@@H]2CO2)cn1: Ea = 45.9 ± 0.8 kcal/mol   reaction energy -46.0 ± 0.8 kcal/mol
- C1=CN([C@@H]2C=C2[C@H]2CO2)CN1: Ea = 48.4 ± 0.8 kcal/mol   reaction energy 14.3 ± 0.8 kcal/mol
- c1cn(C2(C3CO3)CC2)cn1: Ea = 58.2 ± 0.8 kcal/mol   reaction energy -47.3 ± 0.8 kcal/mol

Start: C1=C(c2cccs2)C1.c1c[nH]cn1
- C1=N[C@@H]2N[C@H]1[C@H]1C[C@@]21c1cccs1: Ea = 18.3 ± 0.9 kcal/mol   reaction energy -23.8 ± 0.9 kcal/mol
- C1=N[C@@H]([C@@H]2C=C2c2cccs2)CN1: Ea = 33.5 ± 0.9 kcal/mol   reaction energy -4.7 ± 0.9 kcal/mol
- C1=NC=NC1C1(c2cccs2)CC1: Ea = 37.0 ± 0.9 kcal/mol   reaction energy -30.7 ± 0.9 kcal/mol
- C1=CN(C2C=C2c2cccs2)CN1: Ea = 46.8 ± 0.9 kcal/mol   reaction energy 14.8 ± 0.9 kcal/mol
- C1=C[C@@H]([C@@H]2C=NC=N2)[C@H](C2=CC2)S1: Ea = 57.1 ± 0.9 kcal/mol   reaction energy 15.9 ± 0.9 kcal/mol
- C1=C[C@@H]2C(=C3C[C@H]3[C@@H]3N=CN[C@H]32)S1: Ea = 65.5 ± 2.2 kcal/mol   reaction energy 3.6 ± 0.9 kcal/mol

Start: NCC1=CC1.c1c[nH]cn1
- NCC1(C2C=NC=N2)CC1: Ea = 39.6 ± 0.7 kcal/mol   reaction energy -34.2 ± 0.7 kcal/mol
- NC[C@@H]1C[C@H]1[C@H]1C=NC=N1: Ea = 40.3 ± 0.7 kcal/mol   reaction energy -32.4 ± 0.7 kcal/mol
- NCC1(C2N=CC=N2)CC1: Ea = 43.7 ± 0.7 kcal/mol   reaction energy -35.4 ± 0.7 kcal/mol

Start: NC(=O)C1=CC1.c1c[nH]cn1
- N/C([O-])=C1\CC1n1cc[nH+]c1: Ea = 14.1 ± 0.8 kcal/mol   reaction energy 4.0 ± 0.8 kcal/mol

Start: C=CC(=C)C.FC(F)(F)OC1=CC1
- CC1=CC[C@@H]2C[C@]2(OC(F)(F)F)C1: Ea = 15.1 ± 0.9 kcal/mol   reaction energy -75.3 ± 0.9 kcal/mol
- CC1=CC[C@@]2(OC(F)(F)F)C[C@H]2C1: Ea = 15.5 ± 0.9 kcal/mol   reaction energy -75.3 ± 0.9 kcal/mol

Start: C=CC(=C)C.CC1=CC1
- CC1=CC[C@@H]2C[C@]2(C)C1: Ea = 14.7 ± 0.4 kcal/mol   reaction energy -68.6 ± 0.4 kcal/mol
- CC1=CC[C@@]2(C)C[C@H]2C1: Ea = 14.8 ± 0.4 kcal/mol   reaction energy -68.6 ± 0.4 kcal/mol
- C=C(C)C(C)C1(C)C=C1: Ea = 38.2 ± 0.4 kcal/mol   reaction energy -19.1 ± 0.4 kcal/mol

Start: C=CC(=C)C.O=C(O)CC1=CC1
- CC1=CC[C@@H]2C[C@]2(CC(=O)O)C1: Ea = 15.0 ± 0.5 kcal/mol   reaction energy -70.9 ± 0.5 kcal/mol
- CC1=CC[C@@]2(CC(=O)O)C[C@H]2C1: Ea = 15.2 ± 0.5 kcal/mol   reaction energy -70.5 ± 0.5 kcal/mol
- CC1=CCC(O)(CC2=CC2)OC1: Ea = 40.1 ± 0.5 kcal/mol   reaction energy -9.7 ± 0.5 kcal/mol
- C=CC(C)(C)OC(=O)CC1=CC1: Ea = 45.2 ± 0.5 kcal/mol   reaction energy -11.2 ± 0.5 kcal/mol

Start: C1=C(C2CO2)C1.C=CC(=C)C
- CC1=CC[C@@H]2C[C@]2([C@@H]2CO2)C1: Ea = 12.0 ± 0.5 kcal/mol   reaction energy -71.1 ± 0.4 kcal/mol
- C=CC(=C)CC1(C2CO2)CC1: Ea = 21.4 ± 0.5 kcal/mol   reaction energy -47.9 ± 0.4 kcal/mol
- C/C=C(/C)C[C@@H]1O[C@H]1C1=CC1: Ea = 56.8 ± 0.4 kcal/mol   reaction energy -24.6 ± 0.4 kcal/mol

Start: C=CC(=C)C.NCC1=CC1
- CC1=CC[C@@]2(CN)C[C@H]2C1: Ea = 14.0 ± 0.7 kcal/mol   reaction energy -69.5 ± 0.7 kcal/mol
- C=C(C)[C@@H](C)[C@H]1C/C1=C\N: Ea = 32.3 ± 0.7 kcal/mol   reaction energy -40.6 ± 0.7 kcal/mol

Start: C=CC(=C)C.ClC1=CC1
- CC1=CC[C@@H]2C[C@]2(Cl)C1: Ea = 15.8 ± 0.6 kcal/mol   reaction energy -73.7 ± 0.6 kcal/mol
- C=C(C)C(C)C1(Cl)C=C1: Ea = 35.8 ± 0.6 kcal/mol   reaction energy -28.8 ± 0.6 kcal/mol